Isomers, calculated energies in kJ/mol (gas phase, electronic energies; best shapes found; ±2 kJ/mol)

isomer,energy
CC1(C)OC=C(S)CS1,0
CC1(C)OC=C(CS)S1,7
CC1(C)OCC(=S)CS1,12
CC1(C)O[C@@H]2S[C@@H]2CS1,20
C=C(C)SC/C(S)=C\O,57
C=C(C)O/C=C(/S)CS,94
CC1(C)OC=C([SH2+])[CH-]S1,328

isomer,energy
O=C1ONC(Cl)C1=O,0
O=C/C([O-])=C(/Cl)[NH+]=O,76
O=CC(=O)C(Cl)N=O,137

isomer,energy
CC(=O)CC1CSCS1,0
C/C(O)=C/C1CSCS1,41
C=C(O)CC1CSCS1,47
CC(=O)C/C=C/SCS,85
CC(=O)C/C=C\SCS,87

isomer,energy
C=C[Si]1(OCC)CS1,0
C=C[Si@@H]1OCC[C@@H]1S,35
C=C[SiH](C=S)OCC,107
CCO[Si]1(C=S)CC1,146
C=C/[Si](=C\S)OCC,165

isomer,energy
OC1CSCS1,0
OCCSC=S,52
O=CCSCS,53
O/C=C\SCS,69
C=C(O)SCS,79

isomer,energy
CCC(=O)C(C)(C)C=O,0
C/C=C(\O)C(C)(C)C=O,40
C=C[C@@]1(O)[C@@H](O)C1(C)C,139